[3,3] sigmatropic shift, calculated (gas phase, electronic energies; closed-shell steps only)

(barrier, reaction energy; kJ/mol)
N#COP1C=CCC1 | O=C=NC1C=PCC1 | 97 ± 2 | -15 ± 2
C=C(OC)OC/C=C\S | C=CC(S)CC(=O)OC | 118 ± 3 | -148 ± 3
C=CCC(F)=C=S | C=CCSC#CF | 163 ± 2 | 100 ± 2
NC(CC=O)/N=C/O | C=COC(O)/N=C/N | 175 ± 2 | 48 ± 2
C=CC(=C)N(C)C#N | C=C=CCN=C=NC | 224 ± 3 | 94 ± 2
C=C1C=NOC(=C=O)/C1=C/O | C=C1C(=C=C=O)[C@H](O)[C@H]1N=O | 299 ± 9 | 152 ± 3